Computed activation energies (gas phase, no zero-point energy; relative to separate molecules; ±0.6 kcal/mol)

**C=CC(=C)OC.N#CCl**

| product | barrier (kcal/mol) | kind |
|---|---|---|
| COC1=CCC(Cl)=NC1 | 28.6 | [4+2] cycloaddition |
| C=C=C(CC(=N)Cl)OC | 36.5 | addition |
| C=C(OC)C1CC(Cl)=N1 | 48.3 | [2+2] cycloaddition |
| C=CC(=O)C/C(Cl)=N\C | 59.6 |  |